Computed reactions, easiest found (electronic energies, gas phase; products apart; closed-shell steps only; machine-learned potential, ±1 kcal/mol)

Reactant: C=CC(OC(C)=O)c1ccc(Cl)cc1
Product: C=C=Cc1ccc(Cl)cc1.CC(=O)O
Barrier: 58.5 kcal/mol
Reaction energy: 22.2 kcal/mol

Reactant: C=CC(OC(C)=O)c1ccc(Cl)cc1
Product: C=C[C@@H]1OC(=C)O[C@@]12C=CC(Cl)=CC2
Barrier: 77.8 kcal/mol
Reaction energy: 47.0 kcal/mol

Reactant: C=CC(OC(C)=O)c1ccc(Cl)cc1
Product: C=C/C(OC(C)=O)=C1/C=CC(Cl)=CC1
Barrier: 94.9 kcal/mol
Reaction energy: 26.4 kcal/mol